Calculated reactions, lowest barriers found (electronic energies, gas phase; reactants and products apart; closed-shell steps only; from a machine-learned potential)

# C=C(N)CN=O.C=C=C=C(N)N
  C=C(CN=O)NC(N)(N)C#CC   barrier 193 ± 4 kJ/mol, ΔE = -78 ± 4 kJ/mol

* * *

# C=CCNCCC
  C=CC.CCC=N   barrier 230 ± 2 kJ/mol, ΔE = 40 ± 2 kJ/mol
  C=[C-]C[NH2+]CCC   barrier 290 ± 2 kJ/mol, ΔE = 280 ± 2 kJ/mol
  CCCNC1CC1   barrier 301 ± 2 kJ/mol, ΔE = 18 ± 2 kJ/mol
  C[C@H]1CNC[C@H]1C   barrier 384 ± 2 kJ/mol, ΔE = -71 ± 2 kJ/mol
  C=CCN=C.CC   barrier 444 ± 2 kJ/mol, ΔE = 79 ± 2 kJ/mol

* * *

# C[C@H]1CCNO[C@]1(C)[Si@@H](C)N
  C[C@H]1CCN[C@]1(C)O[Si@@H](C)N   barrier 154 ± 9 kJ/mol, ΔE = -295 ± 3 kJ/mol
  CC1CC[NH+]([O-])C1(C)[SiH](C)N   barrier 215 ± 9 kJ/mol, ΔE = 65 ± 3 kJ/mol
  C=C([C@@H](C)CCNO)[Si@@H](C)N   barrier 252 ± 3 kJ/mol, ΔE = 49 ± 3 kJ/mol
  C[C@H]1[CH-]C[NH2+]O[C@]1(C)[Si@@H](C)N   barrier 328 ± 3 kJ/mol, ΔE = 297 ± 3 kJ/mol

* * *

# C=C1SCN1C.CC=C=CCS
  CC#C[C@H](CS)C[C@H]1SCN1C   barrier 155 ± 4 kJ/mol, ΔE = -87 ± 4 kJ/mol